Substituent effects on [R]CC(=O)O with 1,3-butadiene (addition), calculated (gas phase, no zero-point energy; relative to separate molecules; lowest routes found; ±0.019 eV)

R = carboxy: C=CC=C.O=C(O)CC(=O)O → C=CCCOC(=O)CC(=O)O

R,barrier / eV,reaction energy / eV
bromo,1.67,-0.53
carboxy,1.69,-0.50
H,1.70,-0.50
acetyl,1.74,-0.49
oxiranyl,1.74,-0.52